Computed reactions, easiest found (electronic energies, gas phase; products apart; machine-learned potential)

COC(O)CC1CC1
- CO.O=CCC1CC1: Ea = 46.8 ± 0.3 kcal/mol; energy change 15.8 ± 0.3 kcal/mol  (loss of methanol)
- C=CCCC(O)OC: Ea = 71.5 ± 2.0 kcal/mol; energy change -5.6 ± 0.3 kcal/mol

---

C/C(O)=C\C(C)(F)Cl
- CC(=O)/C=C(/C)F.Cl: Ea = 34.1 ± 0.6 kcal/mol; energy change 7.6 ± 0.6 kcal/mol  (loss of hydrogen chloride)
- C=C(O)/C=C(/C)F.Cl: Ea = 34.1 ± 0.6 kcal/mol; energy change 16.0 ± 0.6 kcal/mol  (loss of hydrogen chloride)
- C=C(F)/C=C(\C)O.Cl: Ea = 36.8 ± 0.6 kcal/mol; energy change 17.4 ± 0.6 kcal/mol  (loss of hydrogen chloride)
- CC(=O)/C=C(/C)Cl.F: Ea = 53.7 ± 0.6 kcal/mol; energy change 3.8 ± 0.6 kcal/mol  (loss of hydrogen fluoride)
- CC(=O)CC(C)(F)Cl: Ea = 54.9 ± 0.6 kcal/mol; energy change -11.8 ± 0.6 kcal/mol  ([1,3] hydrogen shift)
- CC(=O)/C=C(\C)Cl.F: Ea = 55.4 ± 0.6 kcal/mol; energy change 2.5 ± 0.6 kcal/mol  (loss of hydrogen fluoride)
- C=C(Cl)/C=C(\C)O.F: Ea = 60.1 ± 0.6 kcal/mol; energy change 14.4 ± 0.6 kcal/mol  (loss of hydrogen fluoride)

---

C=CC(C)(CF)OC=C=N
- C/C(=C\CC(=N)C=O)CF: Ea = 27.7 ± 0.7 kcal/mol; energy change -35.8 ± 0.7 kcal/mol  ([3,3] sigmatropic shift)
- C[C@@]1(CF)CC[C@@H](C#N)O1: Ea = 41.1 ± 0.8 kcal/mol; energy change -53.6 ± 0.7 kcal/mol
- C[C@@]1(CF)CC[C@H](C#N)O1: Ea = 41.8 ± 0.7 kcal/mol; energy change -52.8 ± 0.7 kcal/mol
- C=CC(=C)CF.N=CC=O: Ea = 42.6 ± 0.7 kcal/mol; energy change -7.2 ± 0.7 kcal/mol
- C=C/C(C)=C\F.N=CC=O: Ea = 45.0 ± 0.7 kcal/mol; energy change -10.1 ± 0.7 kcal/mol
- C=C/C(C)=C/F.N=CC=O: Ea = 45.5 ± 0.7 kcal/mol; energy change -10.4 ± 0.7 kcal/mol
- C=CC(=C)CF.N=C=CO: Ea = 62.1 ± 0.7 kcal/mol; energy change 14.9 ± 0.7 kcal/mol
- C=C[C@@](C)(CF)O[C@H]1C=N1: Ea = 65.3 ± 0.7 kcal/mol; energy change 6.6 ± 0.7 kcal/mol

---

COC(O)CCCO
- CO.O=CCCCO: Ea = 46.2 ± 0.3 kcal/mol; energy change 13.2 ± 0.3 kcal/mol  (loss of methanol)
- CO/C=C\CCO.O: Ea = 67.2 ± 0.3 kcal/mol; energy change 18.4 ± 0.3 kcal/mol  (loss of water)
- CO/C=C/CCO.O: Ea = 67.5 ± 0.3 kcal/mol; energy change 16.6 ± 0.3 kcal/mol  (loss of water)
- C=CCC(O)OC.O: Ea = 70.8 ± 0.3 kcal/mol; energy change 10.5 ± 0.3 kcal/mol  (loss of water)
- CCCO.COC=O: Ea = 84.8 ± 0.3 kcal/mol; energy change 0.8 ± 0.3 kcal/mol
- C=O.CCC(O)OC: Ea = 93.2 ± 0.3 kcal/mol; energy change 18.0 ± 0.3 kcal/mol  (loss of formaldehyde)

---

COC(O)(CBr)c1ccccc1
- CO.O=C(CBr)c1ccccc1: Ea = 44.2 ± 0.8 kcal/mol; energy change 10.2 ± 0.8 kcal/mol  (loss of methanol)
- COC(=O)CBr.c1ccccc1: Ea = 78.0 ± 0.9 kcal/mol; energy change 1.1 ± 0.8 kcal/mol
- CBr.COC(=O)c1ccccc1: Ea = 83.1 ± 0.8 kcal/mol; energy change -5.1 ± 0.8 kcal/mol  (loss of bromomethane)
- [CH2-][OH+]C(O)(CBr)c1ccccc1: Ea = 94.2 ± 0.8 kcal/mol; energy change 84.7 ± 0.8 kcal/mol  ([1,2] hydrogen shift)

---

C=C(C)C(O)(CC)OC
- C=C(C)C(=O)CC.CO: Ea = 43.5 ± 0.4 kcal/mol; energy change 8.6 ± 0.4 kcal/mol  (loss of methanol)
- C=O.CCC(O)=C(C)C: Ea = 50.2 ± 0.4 kcal/mol; energy change 15.4 ± 0.4 kcal/mol  (loss of formaldehyde)
- C=C(C)/C(=C/C)OC.O: Ea = 67.3 ± 0.4 kcal/mol; energy change 17.0 ± 0.4 kcal/mol  (loss of water)
- C=CC.CCC(=O)OC: Ea = 77.4 ± 0.4 kcal/mol; energy change -1.3 ± 0.4 kcal/mol  (loss of propene)